[1,3] hydrogen shift, calculated barrier and reaction energy (electronic energies, gas phase; closed-shell steps only; machine-learned potential, ±2 kJ/mol)

barrier, reaction energy in kJ/mol
- CC(N(C)N)N(C)S → C[C-](N(C)[NH3+])N(C)S: 286, 285
- O=C1C=CCOCN1 → OC1=NCOCC=C1: 183, 43
- CC(C)ONC=C=N → CC(C)O/N=C/C=N: 210, -110
- C=C(O)/C=C(\C)CS → CC(=O)/C=C(\C)CS: 235, -45
- O=NC1(Cl)CCN=C1O → O=NC1(Cl)CCNC1=O: 181, -45
- N#CC(O)(S)C(=N)O → N#CC(O)(S)C(N)=O: 148, -71
- CC1=NC(C=S)C1=O → C=C1NC(C=S)C1=O: 324, 8
- N=C1CCC(CF)C1 → NC1=CCC(CF)C1: 308, 7
- COSC(C)(C)/N=C/[SiH3] → COSC(C)(C)NC=[SiH2]: 222, 79
- NNC1=NC(O)=C(N)C1CS → NNC1=[NH+]C([O-])=C(N)C1CS: 215, 57
- C/N=C(/C)C=C=O → C=C(C=C=O)NC: 265, 27
- CCB(C)/C=C(/C)N(C)C → C=C(/C=[B-](/C)CC)[NH+](C)C: 291, 140
- C[C@]1(Br)CC(=N)[C@]2(C)N[C@H]12 → C[C@]1(Br)C=C(N)[C@]2(C)N[C@H]12: 303, 14
- C[C@H](O)C[C@@H](F)C(N)=O → C[C@H](O)C[C@@H](F)C(=N)O: 226, 64
- C/C(O)=C(\F)C#N → CC(=O)C(F)C#N: 252, -15
- C[C@H](OS)[C@@](N)(S)OBr → C[C@H](OS)[C@@]([NH3+])([S-])OBr: 131, 64
- C=C(O)C(=S)OCC → CCOC(=S)C(C)=O: 284, -8
- CC(C=[N+](C)C)CN → CC(C=[NH2+])CN(C)C: 177, 69
- CO[C@H]1CNC(=O)[C@@H]1C → CO[C@H]1CN=C(O)[C@@H]1C: 217, 51
- NCC1NCCC1=O → NCC1=C(O)CCN1: 341, 51
- C#CO[C@]1(C)O[C@@H]1[C@@H]1CN1 → C#CO[C@]1(C)O[C-]1[C@@H]1C[NH2+]1: 279, 253
- [BH3-][S+]=C=NCO → BS/C=N/CO: 48, -103
- C=C(C(=O)SCC)/C(C)=N/C → C=C(NC)C(=C)C(=O)SCC: 382, 12
- CC(C)(O)C(C)(C)C(=O)C[SiH3] → CC(C)(O)C(C)(C)/C(O)=C/[SiH3]: 258, 50
- C=C1NC[C@H](N)[C@@H]1CC → [CH-]=C1[NH2+]C[C@H](N)[C@@H]1CC: 341, 297